Computed activation energies (gas phase, electronic energies; ±0.7 kcal/mol)

reactant: CC1CCBC(CC=S)=N1
product: CC1=N[C@@]2(BCC1)C[C@H]2S
barrier: 34 kcal/mol

reactant: CC1CCBC(CC=S)=N1
product: CC1CCB/C(=C\C=S)N1
barrier: 50 kcal/mol

reactant: ON/C=C/OC[O+]=[SiH-]
product: O[NH+]1CC2OCO[Si-]21
barrier: 3 kcal/mol

reactant: ON/C=C/OC[O+]=[SiH-]
product: O/N=C\C1OCO[SiH2]1
barrier: 27 kcal/mol

reactant: ON/C=C/OC[O+]=[SiH-]
product: O=CC1CO[SiH-][NH+]1O
barrier: 37 kcal/mol